Computed barriers for different R in [R][SiH2]Cl with trimethylamine (gas phase, electronic energies; reactants and products apart; closed-shell steps only; lowest routes found; ±2 kJ/mol)

R = nitro: CN(C)C.O=[N+]([O-])[SiH2]Cl → C.CN(C)[SiH](Cl)[N+](=O)[O-]

R,barrier / kJ/mol,reaction energy / kJ/mol
nitro,248,-150
silyl,281,-134
ethynyl,292,-140
H,292,-137
hydroxymethyl,287,-141
tert-butyl,303,-131
2-oxopropyl,306,-141